Calculated reaction energies (gas phase, no zero-point energy; products apart; closed-shell steps only; from a machine-learned potential, ±0.03 eV)

{"reactant": "CC#CC(CC)C(=O)NO", "reactions_ev": [{"product": "CC=C=CCC.O=C=NO", "reaction_energy": 1.44}, {"product": "CC#C/C(CC)=C(/O)NO", "reaction_energy": 0.75, "type": "[1,3] hydrogen shift"}]}